Computed reactions, easiest found (gas phase, no zero-point energy; reactants and products apart; closed-shell steps only; machine-learned potential)

reactant: C=C(CC)C/C=C/[SiH3]
product: CC[C@]1(C)C[C@H]1C=[SiH2]
reaction energy: 24 ± 1 kcal/mol
barrier: 55 ± 1 kcal/mol

reactant: C=C(CC)C/C=C/[SiH3]
product: C=C(CC)[C@H]1C[C@H]1[SiH3]
reaction energy: 6 ± 1 kcal/mol
barrier: 65 ± 1 kcal/mol

reactant: C=C(CC)C/C=C/[SiH3]
product: C/C=C1\CCC([SiH3])C1
reaction energy: -15 ± 1 kcal/mol
barrier: 66 ± 2 kcal/mol

reactant: C=C(CC)C/C=C/[SiH3]
product: CC[C@H]1C[C@H]1/C=C/[SiH3]
reaction energy: 6 ± 1 kcal/mol
barrier: 67 ± 1 kcal/mol

reactant: C=C(CC)C/C=C/[SiH3]
product: C=C(/C=C/C[SiH3])CC
reaction energy: -4 ± 1 kcal/mol
barrier: 79 ± 1 kcal/mol

reactant: C=C(CC)C/C=C/[SiH3]
product: C=C1CCC(C[SiH3])C1
reaction energy: -14 ± 1 kcal/mol
barrier: 87 ± 1 kcal/mol

reactant: C=NC#CC=O
product: C1=C=NCOC=1
reaction energy: 37 ± 1 kcal/mol
barrier: 48 ± 1 kcal/mol

reactant: C=NC#CC=O
product: CN=C=C=C=O
reaction energy: -22 ± 1 kcal/mol
barrier: 56 ± 1 kcal/mol

reactant: C=NC#CC=O
product: OC=C=C1C=N1
reaction energy: 30 ± 1 kcal/mol
barrier: 73 ± 1 kcal/mol

reactant: C=NC#CC=O
product: C#CN=C.[C-]#[O+]
reaction energy: 1 ± 1 kcal/mol
barrier: 80 ± 1 kcal/mol

reactant: CCC(=N)/C(Cl)=N\N
product: CC/C(N)=C(\Cl)N=N
reaction energy: 4 ± 1 kcal/mol
barrier: 10 ± 1 kcal/mol

reactant: CCC(=N)/C(Cl)=N\N
product: CC.N#C/C(Cl)=N\N
reaction energy: 14 ± 1 kcal/mol
barrier: 103 ± 1 kcal/mol

reactant: CCC1SCC(=O)/C1=C\N
product: CCC1SCC(O)=C1C=N
reaction energy: 7 ± 1 kcal/mol
barrier: 10 ± 1 kcal/mol

reactant: CCC1SCC(=O)/C1=C\N
product: CC/C=C(/C=N)C1(O)CS1
reaction energy: 33 ± 1 kcal/mol
barrier: 63 ± 1 kcal/mol

reactant: CCC1SCC(=O)/C1=C\N
product: C=C.NCC1=CSCC1=O
reaction energy: 33 ± 1 kcal/mol
barrier: 68 ± 1 kcal/mol

reactant: CCC1SCC(=O)/C1=C\N
product: CC/C=C(\C=N)C1(O)CS1
reaction energy: 37 ± 1 kcal/mol
barrier: 74 ± 2 kcal/mol

reactant: CCC1SCC(=O)/C1=C\N
product: CC/C=C(/CN)C(=O)C=S
reaction energy: 37 ± 1 kcal/mol
barrier: 78 ± 2 kcal/mol

reactant: C=C/C=C(\O)C(=O)/N=C(/C)O
product: C=C/C=C(O)/C(O)=N/C(C)=O
reaction energy: 1 ± 1 kcal/mol
barrier: 5 ± 1 kcal/mol

reactant: C=C/C=C(\O)C(=O)/N=C(/C)O
product: C/C=C/C(=O)C(=O)/N=C(/C)O
reaction energy: 3 ± 1 kcal/mol
barrier: 67 ± 1 kcal/mol

reactant: B/C=C/C(C)S.FC#CCl
product: CC(S)/C=C/B/C(Cl)=C/F
reaction energy: -79 ± 1 kcal/mol
barrier: 0 ± 1 kcal/mol

reactant: CPC1=CCO1.C[C@H]1N[C@@]1(O)Br
product: CP[C@@]1(N2[C@H](C)[C@]2(O)Br)CCO1
reaction energy: -29 ± 1 kcal/mol
barrier: 44 ± 1 kcal/mol

reactant: CPC1=CCO1.C[C@H]1N[C@@]1(O)Br
product: CP[C@@H]1OC[C@H]1N1[C@H](C)[C@]1(O)Br
reaction energy: -22 ± 1 kcal/mol
barrier: 60 ± 1 kcal/mol

reactant: CN[C@]1(C)OC[C@@H]1C
product: C/C=C(/C)NC.C=O
reaction energy: 16 ± 1 kcal/mol
barrier: 34 ± 1 kcal/mol

reactant: CN[C@]1(C)OC[C@@H]1C
product: C/N=C(/C)C(C)CO
reaction energy: -7 ± 1 kcal/mol
barrier: 59 ± 1 kcal/mol

reactant: CC1=CC(S)CON1
product: C=O.CC(=N)/C=C\S
reaction energy: -9 ± 1 kcal/mol
barrier: 34 ± 1 kcal/mol

reactant: CC1=CC(S)CON1
product: CC1=NOCC=C1.S
reaction energy: 11 ± 1 kcal/mol
barrier: 49 ± 1 kcal/mol

reactant: CC1=CC(S)CON1
product: C[C@H]1NOC[C@@H]2S[C@H]12
reaction energy: 3 ± 1 kcal/mol
barrier: 64 ± 1 kcal/mol

reactant: CCCC(O)(Br)C=S
product: Br.CC/C=C(/O)C=S
reaction energy: 15 ± 1 kcal/mol
barrier: 38 ± 1 kcal/mol

reactant: CCCC(O)(Br)C=S
product: CCC/C(O)=C/SBr
reaction energy: -3 ± 1 kcal/mol
barrier: 39 ± 2 kcal/mol

reactant: CCCC(O)(Br)C=S
product: Br.CCCC(O)=C=S
reaction energy: 31 ± 1 kcal/mol
barrier: 46 ± 2 kcal/mol

reactant: CCCC(O)(Br)C=S
product: C=CC.O/C(Br)=C\S
reaction energy: 30 ± 1 kcal/mol
barrier: 51 ± 1 kcal/mol

reactant: CCCC(O)(Br)C=S
product: O[C@]1(Br)CCC[C@H]1S
reaction energy: -15 ± 1 kcal/mol
barrier: 63 ± 1 kcal/mol

reactant: CCCC(O)(Br)C=S
product: CCCC(Br)=C=S.O
reaction energy: 22 ± 1 kcal/mol
barrier: 83 ± 2 kcal/mol

reactant: C/C(C#CC#CCO)=C/CN
product: CC(=C=CC#CCO)/C=C/N
reaction energy: -2 ± 1 kcal/mol
barrier: 49 ± 1 kcal/mol

reactant: C[C@H](F)[C@H]1O[C@@H]1N
product: C[C@H](F)[C@@H](O)C=N
reaction energy: -14 ± 1 kcal/mol
barrier: 31 ± 1 kcal/mol

reactant: C[C@H](F)[C@H]1O[C@@H]1N
product: CC(F)COC=N
reaction energy: -14 ± 1 kcal/mol
barrier: 62 ± 2 kcal/mol